Computed reactions and barriers (gas phase, electronic energies; products apart; closed-shell steps only; from a machine-learned potential)

O=C1CC/[C:2](=C\[NH2:1])S1>>O=C1CC[CH:2](C=[NH:1])S1
broken N1–H3; formed C2–H3
Ea = 2.84 ± 0.02 eV   ΔE = -0.05 ± 0.02 eV

N/C=C1\C[CH2:1][C:2](=O)[S:3]1>>N/C=C(\C[CH:1]=[C:2]=O)[SH:3]
broken C1–H4, C2–S3; formed S3–H4
Ea = 2.96 ± 0.03 eV   ΔE = +1.33 ± 0.02 eV

N/C=C1\C[CH2:1]C(=[O:2])S1>>N/C=C1\C[CH:1]=C([OH:2])S1
broken C1–H3; formed O2–H3
Ea = 3.29 ± 0.03 eV   ΔE = +0.87 ± 0.02 eV

N/[CH:1]=C1\[CH2:2][CH2:3][C:4](=O)[S:5]1>>N[CH:1]1C(=[CH2:2])[S:5]1.O=[C:4]=[CH2:3]
broken C2–C3, C4–S5; formed C1–S5
Ea = 3.51 ± 0.09 eV   ΔE = +2.49 ± 0.02 eV

N/[CH:1]=C1\C[CH2:2][C:3](=O)[S:4]1>>N[CH2:1]C(C[CH:2]=[C:3]=O)=[S:4]
broken C2–H5, C3–S4; formed C1–H5
Ea = 3.66 ± 0.09 eV   ΔE = +1.41 ± 0.02 eV